Isomers by computed energy, kJ/mol (gas phase, no zero-point energy; best shapes found; from a machine-learned potential, ±3 kJ/mol)

| isomer | energy |
|---|---|
| COCCC1=C(N)CCC1=O | 0 |
| COCCC1C(=N)CCC1=O | 62 |
| CCC(=O)C(=C=N)CCOC | 140 |

---

| isomer | energy |
|---|---|
| CO[C@]12C=CS[C@](C)(C1)[C@@H]2Br | 0 |
| CO/C(=C\C=S)C/C(C)=C/Br | 43 |
| COC1(CC=S)CC(C)=C1Br | 79 |
| C=CSC1(C)CC(OC)=C1Br | 82 |
| COC1(/C=C/S)CC(C)=C1Br | 83 |

---

| isomer | energy |
|---|---|
| CC1CSNS1 | 0 |
| C=C(C)SNS | 67 |
| CC(C)=S=NS | 135 |
| CC(C)=[S+]N[S-] | 160 |
| C=C(C)[SH+]N[S-] | 253 |

---

| isomer | energy |
|---|---|
| C=C1O[C@H](Cl)[C@H]1O | 0 |
| OC=C=CC(O)Cl | 19 |
| C#C[C@H](O)[C@H](O)Cl | 19 |
| C=C1O[C@@H]1[C@H](O)Cl | 40 |
| O[C@H]1/C(=C/Cl)[C@H]1O | 70 |

---

| isomer | energy |
|---|---|
| C=C1SC(C)CC=C1Cl | 0 |
| C=C=C(Cl)[C@H]1C[C@@H](C)S1 | 145 |
| C#C/C(Cl)=C/CC(C)S | 157 |
| C=C=C(Cl)C(S)CC=C | 169 |

---

| isomer | energy |
|---|---|
| CC(=N)C1CCCN=CN1 | 0 |
| C[C@]12CCC[C@H]1NCN=N2 | 78 |
| CC1=NN2CCCC1NC2 | 99 |
| C=N[C@H]1CCCN=N[C@@H]1C | 153 |
| C=CC[C@H]1NCN=N[C@@H]1C | 154 |